Computed reactions and barriers (electronic energies, gas phase; closed-shell steps only; from a machine-learned potential)

reactant: CCC1=C[CH2:1][CH:2](C)[O:3]1
product: CCC(/C=[CH:1]\[CH2:2]C)=[O:3]
bonds: broken C1–H4, C2–O3; formed C2–H4
reaction energy: 6 ± 1 kJ/mol
barrier: 275 ± 1 kJ/mol

reactant: CCC1=[CH:1]C[CH:2]([CH3:3])[O:4]1
product: CCC([CH2:1]C[CH:2]=[CH2:3])=[O:4]
bonds: broken C2–O4, C3–H5; formed C1–H5
reaction energy: 11 ± 1 kJ/mol
barrier: 296 ± 1 kJ/mol

reactant: CC1C[CH:3]=[C:2](C[CH3:1])O1
product: CC1C[CH2:3][C:2]2(C[CH2:1]2)O1
bonds: broken C1–H4; formed C1–C2, C3–H4
reaction energy: 58 ± 1 kJ/mol
barrier: 350 ± 8 kJ/mol

reactant: CC[C:1]1=[CH:2]CC(C)[O:3]1
product: CC[C:1]#[C:2]CC(C)[OH:3]
bonds: broken C1–O3, C2–H4; formed O3–H4
reaction energy: 100 ± 1 kJ/mol
barrier: 436 ± 1 kJ/mol